Calculated relative energies of isomers, kJ/mol (gas phase, electronic energies; best shapes found; from a machine-learned potential, ±3 kJ/mol)

isomer,energy
C[C@H]1CC[C@@H](Cl)S1,0
C/C=C/CC(S)Cl,82
C/C=C\CC(S)Cl,90
C=CCCC(S)Cl,95
CC1CC[CH-][S+]1Cl,111

---

isomer,energy
N=C1OC[C@](Cl)(CF)[C@@H]1F,0
NC1=C(F)C(Cl)(CF)CO1,30
N=C(Cl)/C(F)=C(\CO)CF,88
N=C=C(F)C(Cl)(CO)CF,137
OC[C@](Cl)(CF)[C@@]1(F)C=N1,154

---

isomer,energy
O=C1NCCC1O,0
NCCC(=O)C=O,108
O=CC1(O)CCN1,154
O[C@H]1O[C@@]12CCN2,233

---

isomer,energy
CC(SN)C(=O)C(=O)F,0
CC(F)C(=O)C(=O)SN,28
C/C(F)=C(\O)C(=O)SN,34

---

isomer,energy
CN(CCl)C1=NCCNC1Cl,0
CC/N=C(\C(=N)Cl)N(C)CCl,44
C=N/C(=C(/Cl)NC)N(C)CCl,120
CN(CCl)C1=NC[NH+](C)[C-]1Cl,179

---

isomer,energy
C=NC(C(=O)O)C(=O)CC,0
CCC(=O)C1C(=O)CN1O,222
CC/C(O)=C/N(O)C=C=O,286